Loss of ketene: 4 computed examples (gas phase, electronic energies; products apart; closed-shell steps only; ±2 kJ/mol)

(reaction energy, barrier; kJ/mol)
C#COC(C)(N)CC | C/C=C(/C)N.C=C=O | -48 | 94
C#COC(C)(N)CC | C/C=C(\C)N.C=C=O | -42 | 96
C=C(O)CN=O | C=C=O.C=NO | 8 | 136
CC(=O)C1CC(=O)NC1=O | C=C=O.O=C1CCC(=O)N1 | 119 | 375